[R]c1ccccn1 with hydroxide (hydrogen transfer between molecules): calculated barriers for 11 substituents R (electronic energies, gas phase; relative to the pair in contact; products in contact; lowest routes found)

R = propargyl: C#CCc1ccccn1.[OH-] → C#CCc1c[c-]ccn1.O

barrier, reaction energy (kJ/mol)
R = nitro, 6 ± 3, -11 ± 3
R = difluoromethyl, 10 ± 3, -2 ± 3
R = ethynyl, 11 ± 3, 0 ± 3
R = silyl, 13 ± 2, 2 ± 2
R = propynyl, 14 ± 3, 3 ± 3
R = propargyl, 15 ± 3, 5 ± 3
R = H, 17 ± 2, 9 ± 2
R = methyl, 18 ± 2, 9 ± 2
R = fluoromethyl, 26 ± 3, 17 ± 3
R = 2-thienyl, 39 ± 4, 27 ± 4
R = 4-chlorophenyl, 43 ± 4, 31 ± 4